Easiest reactions found, calculated (gas phase, electronic energies; reactants and products apart; closed-shell steps only)

Start: C=C=C1C(CN)=NC1N

| product | barrier (kcal/mol) | reaction energy (kcal/mol) |
|---|---|---|
| C=C=C=C(CN)/N=C/N | 21.5 ± 0.6 | -5.5 ± 0.6 |
| C=C=C=C(CN)/N=C\N | 37.0 ± 0.6 | -5.4 ± 0.6 |
| C=C=C(C=N)C(=N)CN | 67.3 ± 0.6 | -12.3 ± 0.6 |

Start: S=C1C2NSN12

| product | barrier (kcal/mol) | reaction energy (kcal/mol) |
|---|---|---|
| [S-]c1c[nH+]sn1 | 3.6 ± 0.4 | -54.9 ± 0.4 |
| [S-]C12[N+]#S13NC23 | 10.5 ± 0.5 | -11.0 ± 0.4 |
| [S+]#C/N=C\N[S-] | 13.0 ± 2.0 | -61.6 ± 0.4 |
| [S+]#C/N=C/N[S-] | 19.2 ± 2.0 | -57.7 ± 0.4 |

Start: CCO/C=N/C.S=CC12B=C1C2

| product | barrier (kcal/mol) | reaction energy (kcal/mol) |
|---|---|---|
| C=N[C@H](OCC)SC[C@]12B=C1C2 | 31.4 ± 2.2 | +1.4 ± 2.2 |

Start: C=CC(O)OC(=C)C

| product | barrier (kcal/mol) | reaction energy (kcal/mol) |
|---|---|---|
| CC(=O)CC/C=C/O | 29.6 ± 0.3 | -17.4 ± 0.3 |
| C=CC=O.CC(C)=O | 30.2 ± 0.3 | -3.7 ± 0.3 |
| C=C(C)O.C=CC=O | 45.2 ± 0.3 | +7.3 ± 0.3 |
| C=C(C)O[C@H]1O[C@H]1C | 70.4 ± 0.3 | +9.8 ± 0.3 |

Start: CO/C=N/C(C)(C)O

| product | barrier (kcal/mol) | reaction energy (kcal/mol) |
|---|---|---|
| C=C(C)/N=C/OC.O | 61.5 ± 0.6 | +16.3 ± 0.6 |
| C=C(C)O.COC=N | 75.7 ± 0.6 | +20.6 ± 0.6 |
| CO.[C-]#[N+]C(C)(C)O | 79.9 ± 0.6 | +28.3 ± 0.6 |
| CC(C)(O)NC1CO1 | 81.9 ± 0.6 | +17.9 ± 0.6 |
| C.CO/C=N/C(C)=O | 83.2 ± 0.6 | +3.2 ± 0.6 |

Start: C=C=C(N)/C(Br)=N/CC(C)=N

| product | barrier (kcal/mol) | reaction energy (kcal/mol) |
|---|---|---|
| C=C1C(=N)C1(Br)NCC(C)=N | 49.6 ± 0.8 | +24.3 ± 0.8 |
| C=C=C(N)C1(Br)N=C(C)CN1 | 62.5 ± 2.1 | -7.4 ± 0.8 |
| C.C=C=C(N)/C(Br)=N/CC#N | 108.3 ± 0.8 | +8.8 ± 0.8 |

Start: C=C1CC=C=CC1(C)F

| product | barrier (kcal/mol) | reaction energy (kcal/mol) |
|---|---|---|
| C#CCCC(=C)C(=C)F | 54.9 ± 2.1 | -7.0 ± 0.6 |
| C=C1CC=C=C=C1C.F | 70.1 ± 0.7 | +32.0 ± 0.6 |
| C=C1C[C@H]2C=C[C@]1(F)C2 | 89.5 ± 0.7 | -40.7 ± 0.6 |

Start: N=C=C1CN=CNC1

| product | barrier (kcal/mol) | reaction energy (kcal/mol) |
|---|---|---|
| C=C(C#N)C/N=C\N | 48.0 ± 0.6 | -14.5 ± 0.6 |
| N#CC12CNCN1C2 | 70.3 ± 0.7 | +0.9 ± 0.6 |
| C=N/C=N\CC=C=N | 74.3 ± 0.6 | +23.4 ± 0.6 |
| N=CC12CN=CN1C2 | 83.1 ± 2.1 | +6.2 ± 0.6 |
| CC(=C=N)/C=N\C=N | 93.6 ± 0.6 | +10.4 ± 0.6 |